Computed reactions and their energies (gas phase, no zero-point energy; products apart; closed-shell steps only; from a machine-learned potential, ±3 kJ/mol)

C[C@@]1(O)C[C@@H](N)C1=C=S

| product | reaction energy (kJ/mol) |
|---|---|
| CC(=O)CC(N)C#CS | -2 |
| C=C(C)O.NC=C=C=S | +66 |
| CC(=O)CC(N)C=C=S | -66 |
| CC(O)(C#CS)/C=C/N | +48 |

CCNC(C)(CC)CC

| product | reaction energy (kJ/mol) |
|---|---|
| C.C=NC(C)(CC)CC | +66 |
| C.CCN=C(CC)CC | +48 |
| CC.CC/N=C(\C)CC | +53 |

N[C@@]1(Cl)SON[C@H]2C(P)=C21

| product | reaction energy (kJ/mol) |
|---|---|
| N=C/C(P)=C1\S(=O)C1(N)Cl | -196 |
| Cl.N=C1SONC2C(P)=C12 | +59 |
| Cl.N=C1C(P)=C1C(N)=S=O | -110 |

CO/C(C)=C1\CC(C)(N)N1O

| product | reaction energy (kJ/mol) |
|---|---|
| COC(C)/C(CC(C)=N)=N\O | -78 |
| CO/C(C)=C1\CC(C)(N)[NH+]1[O-] | +62 |

C/C=C(C)/C(C)=C(\P)C#CN

| product | reaction energy (kJ/mol) |
|---|---|
| C/C=C(C)/C(C)=C(\P)C=C=N | -43 |

CN=[N+]=NCOC

| product | reaction energy (kJ/mol) |
|---|---|
| C/N=N/[NH+]=C\OC | -125 |